Easiest computed reactions found for C=C(C)C(F)F, by partner (electronic energies, gas phase; reactants and products apart; ±0.6 kcal/mol)

| partner | products | barrier (kcal/mol) | reaction energy (kcal/mol) |
|---|---|---|---|
| methylborane | CBCC(C)C(F)F | -4 | -35 |
| ozone | CC1(C(F)F)COOO1 | 4 | -56 |
| boron trifluoride | CC(F)(CB(F)F)C(F)F | 34 | 15 |
| aniline | C[C@]1(C(F)F)C[C@@]2(N)C=C[C@@H]1C=C2 | 38 | 5 |
| hydrogen chloride | C=C(C)C(F)Cl.F | 39 | 1 |
| phosphine | CC(C)(P)C(F)F | 47 | -25 |
| dimethylamine | CN(C)C(C)(C)C(F)F | 48 | -18 |
| ammonia | CC(CN)C(F)F | 50 | -14 |
| ethanol | CCOC(C)(C)C(F)F | 53 | -16 |